Calculated relative energies of isomers, kJ/mol (gas phase, electronic energies; best shapes found; machine-learned potential, ±2 kJ/mol)

isomer,energy
CC(=O)CC(=O)Cl,0
C/C(O)=C\C(=O)Cl,14
CC(=O)/C=C(\O)Cl,14
CC1(Cl)CC(=O)O1,16
C=C(O)CC(=O)Cl,43
C=C(C)OC(=O)Cl,44
C=C(Cl)OC(C)=O,50
C=C1CC(O)(Cl)O1,123

isomer,energy
CO[C@]1(C)S[C@]1(C)F,0
CO/C(F)=C(\C)SC,15
CO/C(C)=C(\F)SC,30

isomer,energy
C[C@]1(Br)N=N[C@@H](S)C1=O,0
CC1(Br)N=NC(S)=C1O,5
C[C@]1(Br)N=N[C@H]2S[C@]21O,35
C[C@]1(Br)N=[NH+][C@@H]([S-])C1=O,94

isomer,energy
CS(=O)(=O)CC(=O)Cl,0
CS(=O)(=O)/C=C(\O)Cl,39
CS(=O)(O)=CC(=O)Cl,115
C=S(C)(=O)OC(=O)Cl,179
C=S(=O)(O)CC(=O)Cl,191